[1,4] hydrogen shift, calculated (electronic energies, gas phase)

reaction energy, barrier in eV
C=C(CC(C)C)N(C)O → C/C(CC(C)C)=[N+](/C)[O-]: -0.25 ± 0.03, 1.19 ± 0.03
N#CCCN[O-] → N#C[CH-]CNO: -0.21 ± 0.02, 0.16 ± 0.02
C=C(NC)N(N)CC → CC/[N+]([NH-])=C(/C)NC: 0.62 ± 0.02, 1.66 ± 0.02
[O-]NCCCl → ONC[CH-]Cl: 0.37 ± 0.02, 0.51 ± 0.02
C#CCCN[O-] → [CH-]=C=CCNO: -0.10 ± 0.02, 0.29 ± 0.02
O=[N+]([O-])CN[O-] → O=NCN([O-])O: 0.62 ± 0.09, 0.99 ± 0.09